Computed reactions and their energies (gas phase, no zero-point energy; relative to separate molecules; ±0.7 kcal/mol)

Br[c:1]1cc[cH:2]o1.C=C[CH:3]=[CH2:4] → C=C[C@H:3]1[C@H:2]2C=C[C@:1](Br)(O2)[CH2:4]1 ([4+2] cycloaddition): formed C1–C4, C2–C3; ΔE = -13.9 kcal/mol

Br[c:2]1occ[cH:1]1.C(C=[CH2:4])=[CH2:3] → Br[C@@:2]12OC=C[C@@H:1]1[CH2:3]C=C[CH2:4]2 ([4+2] cycloaddition): formed C1–C3, C2–C4; ΔE = -32.7 kcal/mol

Brc1c[cH:1][cH:2]o1.C=[CH:4]C=[CH2:3] → C=[C:4]=C[CH2:3][CH:2]1OC(Br)=C[CH2:1]1 (addition): broken C4–H5; formed C1–H5, C2–C3; ΔE = 3.5 kcal/mol

---

C=CC[c:1]1cc[cH:2]o1.O[CH:4]=[CH2:3] → C=CC[C@:1]12C=C[C@H:2](O1)[CH2:3][C@H:4]2O ([4+2] cycloaddition): formed C1–C4, C2–C3; ΔE = -10.7 kcal/mol

C(=[CH2:3])[OH:4].c1coc(C[CH:1]=[CH2:2])c1 → C([CH2:3][CH2:2][CH2:1]Cc1ccco1)=[O:4] (addition): broken O4–H5; formed C1–H5, C2–C3; ΔE = -33.1 kcal/mol

C(=[CH2:3])[OH:4].C=CCc1c[cH:1][cH:2]o1 → C=CCC1=C[CH2:1][CH:2]([CH2:3]C=[O:4])O1 (addition): broken O4–H5; formed C1–H5, C2–C3; ΔE = -15.9 kcal/mol

C(=[CH2:3])[OH:4].C=CC[c:2]1occ[cH:1]1 → C=CC[C:2]1([CH2:3]C=[O:4])OC=C[CH2:1]1 (addition): broken O4–H5; formed C1–H5, C2–C3; ΔE = -14.7 kcal/mol

---

OB(c1ccco1)[OH:1].[CH2:2]=[PH:3] → OB(c1ccco1)[O:1][PH:3][CH3:2] (addition): broken O1–H4; formed O1–P3, H4–C2; ΔE = -31.9 kcal/mol

C=[PH:3].OB(O)[c:1]1cc[cH:2]o1 → C=[P:3][C@H:2]1C=C[C@H:1](B(O)O)O1 (addition): broken P3–H4; formed C1–H4, C2–P3; ΔE = 0.5 kcal/mol

C=[PH:3].OB(O)[c:2]1occ[cH:1]1 → C=[P:3][C:2]1(B(O)O)OC=C[CH2:1]1 (addition): broken P3–H4; formed C1–H4, C2–P3; ΔE = -2.8 kcal/mol